Isomers, calculated energies in kcal/mol (electronic energies, gas phase; best shapes found; from a machine-learned potential)

CCC/C(F)=N/P  0.0
CCCC(F)N=P  11.3 ± 0.5
CCC/C(F)=[NH+]/[PH-]  27.2 ± 0.5

---

C#C/C(=N\CC)OC  0.0
C=C=C(/N=C/C)OC  5.2 ± 0.6
C=NC(=C=CC)OC  8.4 ± 0.6
COC1=C=CC(C)N1  10.3 ± 0.6
C#C[C-](NCC)[O+]=C  54.3 ± 0.6

---

NCSC1C=C(F)C(=O)B1O  0.0
O=C1C(F)=CC2[NH2+]CS[B-]12O  1.2 ± 0.8
NC/[S+]=C/C=C(/F)C1=[B-](O)O1  20.1 ± 0.8
NC[S+]1[C-]2C(F)C(=O)B(O)C21  59.7 ± 0.8

---

O/N=C1/C=C(O)C1  0.0
C=C(O)/C=C\N=O  3.6 ± 0.5
CC(C=C=O)N=O  3.9 ± 0.5
O=NC1C=C(O)C1  16.8 ± 0.5
O=NC1(O)C=CC1  18.0 ± 0.5

---

C=C(C)/C(C)=C(/C)[SiH2]N  0.0
C/C([SiH2]N)=C1\CC1(C)C  12.9 ± 0.6
C=C(/C(C)=[SiH]/N)C(C)C  18.0 ± 0.6

---

C[C@H]([C@@](C)(O)F)[Si@](C)(N)Br  0.0
C[C@@H](N)[Si@](C)(Br)[C@@](C)(O)F  34.2 ± 0.7
C[C@H](Br)[Si@@](C)(N)[C@@](C)(O)F  37.2 ± 0.7

---

CC(C)(Cl)N=C=O  0.0
CC1(Cl)CC(=O)N1  7.3 ± 0.5
CC(=N)CC(=O)Cl  8.8 ± 0.5
CC1(Cl)CC(O)=N1  22.5 ± 0.5

---

CO/C=C/C(N)=O  0.0
CO/C=C/C(=N)O  9.4 ± 0.5
COC=C=C(N)O  38.5 ± 0.5

---

CC[C@@H]1[C@@H]2C(=O)C[C@H]1C2=O  0.0
C=C1O[C@@H](CC)[C@H]2C(=O)[C@@H]12  26.9 ± 0.4
CC[C@@H]1OC2=CC(=O)[C@@H]1C2  56.0 ± 0.4
CC[C@@H]1O[C@]23C=C(O)[C@]12C3  74.7 ± 0.4
CC[C@@H]1OC2=C=C(O)[C@@H]1C2  90.5 ± 0.4

---

CC1OC=CC1(N)N  0.0
C=C1OC(C)C1(N)N  12.7 ± 0.6
C#CC(N)(N)C(C)O  22.8 ± 0.6